Hydrogen transfer between molecules, calculated barrier and reaction energy (electronic energies, gas phase; relative to separate molecules; products in contact; machine-learned potential)

barrier, reaction energy in kcal/mol
NC(=O)CF.[CH2-][S+](C)C | C[S+](C)C.N=C([O-])CF | 6.5 ± 0.6 | -0.5 ± 0.7
CN1NCC1S.O=C(S)Br | CN1[NH2+]CC1S.O=C([S-])Br | -0.1 ± 0.7 | -0.8 ± 0.7
CC(=O)NCC(=O)OC(C)=O.O=[O+][O-] | CC(=O)/[NH+]=C/C(=O)OC(C)=O.[O-]OO | 16.0 ± 2.2 | -6.5 ± 2.2
CS(=O)(=O)CS.[CH2-][S+](C)C | CS(=O)([O-])=CS.C[S+](C)C | 8.8 ± 0.8 | 2.2 ± 0.7
C=C(N)N.COC([SiH3])=S | CC(N)=[NH2+].COC(=[SiH2])[S-] | 28.3 ± 0.7 | 11.9 ± 0.6
NC(=O)CBr.[CH2-][S+](C)C | C[S+](C)C.N/C([O-])=C\Br | 11.2 ± 0.6 | 2.6 ± 0.6